[1,5] hydrogen shift, calculated (gas phase, electronic energies; closed-shell steps only; machine-learned potential, ±3 kJ/mol)

(barrier, reaction energy; kJ/mol)
C/C=C\C1=C(Br)CN1N | CC/C=C1\C(Br)=CN1N | 376 | 25
C/C(CS)=C(/N)C#N | C=C(CS)C(N)=C=N | 279 | 131
NOc1ccc[pH]1 | NOC1C=CC=P1 | 92 | 21
C=CC/N=C\C(C)=C=C(C)O | C=C\C=N/C=C(C)\C=C(/C)O | 97 | -97
O=CC(Br)=C=CC(F)S | O/C=C(/Br)C#CC(F)S | 189 | 32
FC1=C(Cl)[SiH2]C=N1 | FC1=NC=[SiH]C1Cl | 183 | 85
COCC(O)(O)Cc1ccco1 | COCC(O)(O)/C=C1/C=CCO1 | 383 | 65
C=C=C(N)C#CC(C)Br | C#CC(N)=C=CC(C)Br | 221 | -4
CC/N=C(/Br)C(F)=S | C/C=N/C(Br)=C(/F)S | 141 | -7
C/C(=C\C=C=N)C(C)NN | C=C(/C=C\C=N)C(C)NN | 147 | -14
CC1CC(C(F)=S)=C1F | CC1=C(F)/C(=C(/F)S)C1 | 275 | 52
FC1=C(Cl)[SiH2]C=N1 | FC1=NC[SiH]=C1Cl | 136 | 47
C/C(=C/N)C(=S)CCC=O | C/C(C=N)=C(/S)CCC=O | 47 | 40
COC1=C(S)N=CC1 | COC1C=CN=C1S | 141 | 10
C/N=C1/C(C)=CCC(C)=C1C | C=NC1=C(C)C(C)CC=C1C | 328 | 16